CC(=O)OC(=O)CP(C)C with 7 partners: lowest calculated barriers found (gas phase, no zero-point energy; relative to separate molecules; closed-shell steps only; machine-learned potential, ±4 kJ/mol)

- nitrone → CC(=O)ON(C)COC(=O)CP(C)C (barrier 48 kJ/mol, reaction energy -94 kJ/mol)
- formic acid → CP(C)CC(=O)OC(C)(O)OC=O (barrier 56 kJ/mol, reaction energy -12 kJ/mol)
- vinyl alcohol → CC(=O)OC(O)(CC=O)CP(C)C (barrier 88 kJ/mol, reaction energy -71 kJ/mol)
- hydrogen bromide → CC(=O)OC(O)(Br)CP(C)C (barrier 94 kJ/mol, reaction energy -24 kJ/mol)
- methylamine → CNC(C)(O)OC(=O)CP(C)C (barrier 131 kJ/mol, reaction energy -43 kJ/mol)
- hydrogen cyanide → C=C(OC=N)OC(=O)CP(C)C (barrier 190 kJ/mol, reaction energy +64 kJ/mol)
- phosphine → CP(C)CC(=O)OC(C)(O)P (barrier 243 kJ/mol, reaction energy -23 kJ/mol)